Loss of chloromethane: 4 computed examples (electronic energies, gas phase; products apart; closed-shell steps only; ±3 kJ/mol)

(barrier, reaction energy; kJ/mol)
- CC(N)(C=C=CBr)CCl → CC(=N)C=C=CBr.CCl: 436, +71
- NCC(=O)/C=C/C(O)CCl → CCl.NCC(=O)/C=C/C=O: 398, +72
- CC(C)C(=O)/C=C/C(O)CCl → CC(C)C(=O)/C=C/C=O.CCl: 467, +65
- O=C(F)/C=C/C(O)CCl → CCl.O=C/C=C/C(=O)F: 406, +69